Calculated reactions, lowest barriers found (gas phase, no zero-point energy; reactants and products apart; closed-shell steps only; from a machine-learned potential)

product, barrier, reaction energy (eV)

# CS(=O)(=O)C1=CC(=O)C=CC1=O.O=[O+][O-]
CS(=O)(=O)[C@@]12OOO[C@@H]1C(=O)C=CC2=O	0.20 ± 0.05	-1.90 ± 0.05
CS(=O)(=O)C1=CC(=O)[C@@H]2OOO[C@@H]2C1=O	0.27 ± 0.05	-1.79 ± 0.05
O=C1C=CC(=O)C(S(=O)(=O)COOO)=C1	1.51 ± 0.10	-1.77 ± 0.05

---

# N.O=C1C=CC(=O)C([N+](=O)[O-])=C1
NC1=CC(=O)C=CC1=O.O=NO	0.81 ± 0.04	-0.85 ± 0.04

---

# C/C=C(\PCC)C(C)N
C=C.CCC(=P)C(C)N	2.35 ± 0.03	+1.25 ± 0.03
C=C/C(=C/C)PCC.N	3.16 ± 0.03	+0.60 ± 0.03
C=CC(=P)C(C)N.CC	3.19 ± 0.09	+1.04 ± 0.03
CCP[C@@]1(CC)C[C@@H]1N	3.39 ± 0.09	+0.37 ± 0.03

---

# C=C([C@H](C)S)[C@@H](Cl)CC
C=C(/C=C/C)C(C)S.Cl	2.37 ± 0.03	+0.69 ± 0.03
CC[C@H](Cl)[C@]1(C)S[C@H]1C	2.38 ± 0.03	-0.32 ± 0.03
CC[C@H](Cl)[C@@]1(C)S[C@H]1C	2.39 ± 0.03	-0.26 ± 0.03
CC[C@H](Cl)[C@@H]1CS[C@H]1C	2.68 ± 0.09	-0.19 ± 0.03
C/C(=C/Cl)C(C)S.C=C	2.71 ± 0.03	+1.25 ± 0.03
CC[C@H](Cl)[C@@]1(C)C[C@@H]1S	3.61 ± 0.09	+0.29 ± 0.03

---

# CS[C@@H](C)[C@@]1(N)CO1
CSC(C)C(=N)CO	1.35 ± 0.02	-0.57 ± 0.02
CS/C(C)=C(/N)CO	1.69 ± 0.02	-0.42 ± 0.02

---

# O=C(O)C(N[N+](=O)[O-])C1CCC1
O=C(O)C(/N=[N+](\[O-])O)C1CCC1	1.74 ± 0.04	+0.40 ± 0.04
N=CC1CCC1.O=NOC(=O)O	3.18 ± 0.04	+0.29 ± 0.04

---

# O=C(O)C(NCO)c1ccco1
C=O.NC(C(=O)O)c1ccco1	1.89 ± 0.04	+0.77 ± 0.04
O=C=O.OCN/C=C1\CC=CO1	2.02 ± 0.04	+0.45 ± 0.04
C=NC(C(=O)O)c1ccco1.O	2.63 ± 0.04	+0.63 ± 0.04
O=C(O)[C@@H]1NCO[C@]12CC=CO2	2.69 ± 0.04	-0.01 ± 0.04
O=C(O)[C@@H]1NCO[C@H]2C=CO[C@@H]21	3.42 ± 0.04	+0.68 ± 0.04
O=C(O)OCNCc1ccco1	4.09 ± 0.04	-0.31 ± 0.04

---

# C#[N+][O-].NC1=CC(=O)C=CC1=O
NC1=CC(=O)[C@@H]2C=NO[C@@H]2C1=O	0.38 ± 0.04	-1.62 ± 0.04
N[C@@]12ON=C[C@@H]1C(=O)C=CC2=O	0.42 ± 0.04	-1.43 ± 0.04
NC1=CC(=O)[C@@H]2ON=C[C@@H]2C1=O	0.46 ± 0.04	-1.57 ± 0.04
N[C@@]12C=NO[C@@H]1C(=O)C=CC2=O	0.83 ± 0.04	-1.06 ± 0.04
C#N.O=C1C=CC(=O)C([NH2+][O-])=C1	2.42 ± 0.04	+0.82 ± 0.04

---

# S=c1cc[nH]s1.SC1(S)CC1
S=C1CC(SC2(S)CC2)NS1	1.76 ± 0.04	-0.46 ± 0.03

---

# CC/C(Cl)=C/N.CPC1CON1
CC[C@@H](Cl)[C@H](N)[C@@H]1ON[C@@H]1PC	3.64 ± 0.04	-1.03 ± 0.04

---

# O=C1C=CC(=O)C(Cl)=C1.c1cc[nH]c1
O=C1C(Cl)=CC(=O)[C@H]2[C@@H]1[C@H]1C=C[C@@H]2N1	0.78 ± 0.04	-0.02 ± 0.04
O=C1C=CC(=O)[C@]2(Cl)[C@@H]3C=C[C@@H](N3)[C@H]12	0.79 ± 0.04	-0.03 ± 0.04
O=C1C=CC(=O)[C@@](Cl)([C@H]2C=CN=C2)C1	2.15 ± 0.04	-0.16 ± 0.04
O=C1C=CC2=C(Cl)[C@@H]1[C@H]1NC=C[C@H]1O2	2.49 ± 0.04	+2.24 ± 0.04
O=C1C=CC2=C(Cl)[C@@H]1[C@@H]1C=CN[C@@H]1O2	2.50 ± 0.04	+2.25 ± 0.04
O=C1C=C(Cl)C2=C[C@@H]1[C@H]1C=CN[C@H]1O2	2.57 ± 0.04	+2.12 ± 0.04
O=C1C=C(Cl)C2=C[C@@H]1[C@@H]1NC=C[C@@H]1O2	2.69 ± 0.04	+2.35 ± 0.04
O=C1C(Cl)=CC2=C[C@@H]1[C@H]1NC=C[C@H]1O2	2.69 ± 0.04	+2.35 ± 0.04

---

# CCC(C)(F)CC(=S)S
CCC(C)(F)C=C(S)S	2.48 ± 0.03	+0.44 ± 0.03
C=C(F)CC.C=C(S)S	2.50 ± 0.03	+1.52 ± 0.03
CC/C(C)=C/C(=S)S.F	2.51 ± 0.03	+0.61 ± 0.03
C/C=C(\C)CC(=S)S.F	2.55 ± 0.03	+0.66 ± 0.03
CCC(C)(F)C=C=S.S	3.01 ± 0.03	+1.27 ± 0.03
CCC(C)(C)F.S=C=S	3.37 ± 0.03	-0.25 ± 0.03